Computed reactions, easiest found (electronic energies, gas phase)

Reactant: CC/C=C\P(C)N(C)OC
Product: CC/C=C\P(C)(=NC)OC
Barrier: 193 ± 9 kJ/mol
Reaction energy: -202 ± 3 kJ/mol

Reactant: CC/C=C\P(C)N(C)OC
Product: CC/C=C\P(C)N(C)CO
Barrier: 330 ± 9 kJ/mol
Reaction energy: -169 ± 3 kJ/mol

Reactant: CC/C=C\P(C)N(C)OC
Product: CCCC1CON(C)P1C
Barrier: 412 ± 3 kJ/mol
Reaction energy: -82 ± 3 kJ/mol